Lowest calculated barriers found (gas phase, no zero-point energy; relative to separate molecules; products apart, ions in contact; closed-shell steps only)

From CC1=CNCC1Cl

| product | barrier (kJ/mol) | reaction energy (kJ/mol) |
|---|---|---|
| CC1=CCNC1Cl | 86 ± 2 | -7 ± 2 |
| C[C@H]1C=[NH+][CH-][C@H]1Cl | 235 ± 2 | 124 ± 2 |
| C[C@]1(C=N)C[C@H]1Cl | 284 ± 9 | 75 ± 2 |

From CC1CC=C(N)[SiH2]1

| product | barrier (kJ/mol) | reaction energy (kJ/mol) |
|---|---|---|
| CC1CCC(=N)[SiH2]1 | 299 ± 2 | 12 ± 2 |
| CC1CC=C([NH3+])[SiH-]1 | 315 ± 2 | 252 ± 2 |
| C=CC/C=C(/N)[SiH3] | 318 ± 2 | 106 ± 2 |
| C[C@]12C[C@H]1[C@H](N)[SiH2]2 | 337 ± 2 | 119 ± 2 |
| C=C[SiH2]C(N)C=C | 339 ± 2 | 100 ± 2 |

From C=C1CC1(C)Cl.O=C1OCCO1

| product | barrier (kJ/mol) | reaction energy (kJ/mol) |
|---|---|---|
| C/C(Cl)=C1\COC2(C1)OCCO2 | 207 ± 9 | -119 ± 4 |
| C[C@]1(Cl)C[C@@]12COCCOC2=O | 218 ± 4 | -95 ± 4 |
| CC1(Cl)C=C1CC1(O)OCCO1 | 224 ± 4 | 18 ± 4 |

From C=CC(C)B(C)C

| product | barrier (kJ/mol) | reaction energy (kJ/mol) |
|---|---|---|
| C/C=C/CB(C)C | 47 ± 2 | -11 ± 2 |
| C=C=CC.CBC | 191 ± 2 | 178 ± 2 |
| CB(C)[C@H]1C[C@@H]1C | 234 ± 9 | -2 ± 2 |

From NC1=CCC=N1

| product | barrier (kJ/mol) | reaction energy (kJ/mol) |
|---|---|---|
| NC1=NCC=C1 | 109 ± 2 | -26 ± 2 |
| NC1=NC=CC1 | 130 ± 2 | -19 ± 2 |
| [NH-]C1=CCC=[NH+]1 | 252 ± 2 | 157 ± 2 |

From C=C(C)OC(F)P(Cl)NO

| product | barrier (kJ/mol) | reaction energy (kJ/mol) |
|---|---|---|
| C=C(C)OC(F)P(=N)(O)Cl | 230 ± 9 | -215 ± 3 |
| C=C(C)OC(F)=P(=N)Cl.O | 234 ± 9 | 69 ± 3 |
| C[C@H]1CONP(Cl)[C@@H](F)O1 | 288 ± 3 | -41 ± 3 |
| C#CC.ONP(Cl)C(O)F | 338 ± 3 | 121 ± 3 |

From CO/C(O)=N/C(C)C=O

| product | barrier (kJ/mol) | reaction energy (kJ/mol) |
|---|---|---|
| COC(=O)/N=C\C(C)O | 158 ± 3 | -19 ± 3 |
| COC(=O)NC(C)C=O | 164 ± 3 | -83 ± 3 |
| CC(C=O)N=C=O.CO | 197 ± 3 | 32 ± 3 |
| C.COC(=O)/N=C\C=O | 262 ± 3 | 54 ± 3 |
| CO/C(O)=N/C(C)=C/O | 299 ± 3 | 30 ± 3 |

From C=CC1CN=C=C1C

| product | barrier (kJ/mol) | reaction energy (kJ/mol) |
|---|---|---|
| C=C[C@H]1C[C@@]1(C)C#N | 72 ± 9 | -271 ± 9 |
| C=C/C=C(/C)[C]N=C | 105 ± 9 | -95 ± 9 |

From [SiH3][C@H]1N2S[C@@]12N=C=C=S

| product | barrier (kJ/mol) | reaction energy (kJ/mol) |
|---|---|---|
| N#CC(=S)SC1=NC1[SiH3] | 72 ± 9 | -213 ± 9 |
| [SiH3]/C=N/C(=S)N=C=C=S | 99 ± 9 | -141 ± 9 |
| [SiH3]/C=N\C(=S)N=C=C=S | 123 ± 9 | -141 ± 9 |
| N#CC(=S)N1S/C1=C\[SiH3] | 141 ± 9 | -196 ± 9 |

From C=C=C(OC)C(C=C)SC

| product | barrier (kJ/mol) | reaction energy (kJ/mol) |
|---|---|---|
| C=C/C=C(/C=C)OC.C=S | 150 ± 3 | 32 ± 3 |
| C=C=C(/C=C/C)OC.C=S | 166 ± 3 | 88 ± 3 |
| C=CC(C#CC)SC.C=O | 218 ± 3 | 36 ± 3 |
| C=C=C=C(C=C)SC.CO | 304 ± 3 | 71 ± 3 |

From CN(O)C[C@H]1C[C@H]1P

| product | barrier (kJ/mol) | reaction energy (kJ/mol) |
|---|---|---|
| CN(O)CCCC=P | 282 ± 9 | -22 ± 2 |

From OCC[CH+]C1CC1

| product | barrier (kJ/mol) | reaction energy (kJ/mol) |
|---|---|---|
| [CH2+][C@H]1C[C@@H]1CCO | 57 ± 1 | 17 ± 1 |
| [OH+]=CCCC1CC1 | 94 ± 1 | 0 ± 1 |
| C1CC1CC1C[OH+]1 | 122 ± 1 | 71 ± 1 |
| C=CC1CC1.C=[OH+] | 149 ± 1 | 107 ± 1 |